Computed reactions and their energies (electronic energies, gas phase; products apart; from a machine-learned potential, ±0.6 kcal/mol)

Reactions of C=CC1CC(C)(C)NO1

| product | reaction energy (kcal/mol) |
|---|---|
| C/C=C\CC(C)(C)N=O | +10.9 |
| C/C=C/CC(C)(C)N=O | +10.3 |
| C=C=CCC(C)(C)NO | +21.1 |
| C[C@H]1[C@H]2CC(C)(C)N1O2 | +13.4 |

Reactions of C=C=C1SSOC1(C=C)CO

| product | reaction energy (kcal/mol) |
|---|---|
| C=CC1=C(C=C)SSO1.C=O | +2.6 |
| C=C=C1SSO/C1=C/C.C=O | +19.9 |
| C=CC12COC(C)=C1SSO2 | -24.4 |